Easiest reactions found, calculated (gas phase, no zero-point energy; relative to separate molecules; products apart, ions in contact; closed-shell steps only; machine-learned potential)

From CN(OCS)[C@@H]1NO[C@]1(S)Br
  CN(OCS)C(NO)C(=S)Br   barrier 38.6 ± 0.8 kcal/mol, reaction energy -8.3 ± 0.8 kcal/mol
  Br.CN(OCS)C1NOC1=S   barrier 38.8 ± 0.8 kcal/mol, reaction energy 3.0 ± 0.8 kcal/mol
From CCC#CO/C(=C\N)OC
  C#CCC.COC(=O)C=N   barrier 48.3 ± 0.7 kcal/mol, reaction energy -25.3 ± 0.7 kcal/mol
From B/N=C1\C(=S)[C@@H](N=C)[C@H]1C
  BN=C1[C@H](C)C2=NCS[C@H]12   barrier 43.0 ± 0.7 kcal/mol, reaction energy -11.4 ± 0.7 kcal/mol
  BN=C(C=C)C(=S)/C=N/C   barrier 48.7 ± 0.7 kcal/mol, reaction energy -3.9 ± 0.7 kcal/mol
From C=C[C@@]1(C=O)C[C@@H]1N
  C=C/C(=C/O)CC=N   barrier 7.2 ± 0.6 kcal/mol, reaction energy -7.0 ± 0.6 kcal/mol
  NC1CC=C(C=O)C1   barrier 30.8 ± 0.6 kcal/mol, reaction energy -23.1 ± 0.6 kcal/mol
  C=C(N)/C(C=O)=C\C   barrier 61.9 ± 0.6 kcal/mol, reaction energy -14.1 ± 0.6 kcal/mol
  C=C[C@@]12C[C@@H]1N[C@@H]2O   barrier 62.5 ± 0.6 kcal/mol, reaction energy 21.4 ± 0.6 kcal/mol
From C=NC=C=NN.CCn1nco[pH]o1
  C=N/C=C/N=[NH2+].CCn1nco[p-]o1   barrier 20.4 ± 1.0 kcal/mol, reaction energy 5.5 ± 2.2 kcal/mol
  CCn1ncop(N(N)[C]/C=N\C)o1   barrier 26.7 ± 2.4 kcal/mol, reaction energy -14.0 ± 1.0 kcal/mol
  C/C=N/N=C\OP[O-].C/N=C/C#[N+]N   barrier 58.2 ± 2.2 kcal/mol, reaction energy 1.6 ± 2.2 kcal/mol
  C/N=C\C(=N\N)C(C)n1nco[pH]o1   barrier 60.9 ± 1.1 kcal/mol, reaction energy -31.8 ± 1.0 kcal/mol
From C=C(F)/C=C(\C)CC
  C=C(/C=C(\C)F)CC   barrier 39.1 ± 0.6 kcal/mol, reaction energy -0.2 ± 0.6 kcal/mol
  C=C=CC(=C)CC.F   barrier 68.6 ± 0.6 kcal/mol, reaction energy 25.2 ± 0.6 kcal/mol
  C/C=C(C)/C=C(\C)F   barrier 70.7 ± 0.6 kcal/mol, reaction energy -1.1 ± 0.6 kcal/mol
  C/C(F)=C\C1(C)CC1   barrier 73.3 ± 0.6 kcal/mol, reaction energy 7.5 ± 0.6 kcal/mol
  C=C=C=C(C)CC.F   barrier 81.1 ± 0.6 kcal/mol, reaction energy 33.0 ± 0.6 kcal/mol
From O=C1[C@@H]2COC[C@]12Br
  O=C(Br)C1=CCOC1   barrier 24.9 ± 0.6 kcal/mol, reaction energy -31.7 ± 0.6 kcal/mol
  O=CC1COC=C1Br   barrier 61.7 ± 0.6 kcal/mol, reaction energy -20.1 ± 0.6 kcal/mol
From F[C@@H]1C[C@H]1CCCl
  FCC/C=C/CCl   barrier 67.6 ± 0.5 kcal/mol, reaction energy -8.0 ± 0.5 kcal/mol
  C=C(F)CCCCl   barrier 71.8 ± 0.5 kcal/mol, reaction energy -11.9 ± 0.5 kcal/mol
From CONC(O)S.ClC1C=CCO1
  CON[C@@H](S)O[C@@H]1CO[C@@H](Cl)C1   barrier 55.0 ± 0.8 kcal/mol, reaction energy -15.9 ± 0.8 kcal/mol
From C=CC(=N)SC.C=COC[Si-]=[OH+]
  C=C(N/C(=C\C)SC)OC[Si-]=[OH+]   barrier 45.3 ± 0.8 kcal/mol, reaction energy -17.1 ± 0.8 kcal/mol
From C#CC(O)(SC)/C(=C/F)CC
  C#CC(=O)/C(=C/F)CC.CS   barrier 41.3 ± 0.8 kcal/mol, reaction energy 6.0 ± 0.8 kcal/mol
From CN(O)C(=O)Br.O=C1NC1O
  CN(O)[C@@](O)(Br)N1C(=O)[C@H]1O   barrier 34.7 ± 0.8 kcal/mol, reaction energy 1.8 ± 0.8 kcal/mol